Ring opening: 19 computed examples (gas phase, electronic energies)

barrier, reaction energy in kcal/mol
CC1=CSC1CC(C)C>>C/C(C=S)=C\CC(C)C  26.2 ± 0.6  -4.8 ± 0.6
CC1=C(C=O)CC1C>>C=C(C=O)/C(C)=C/C  34.9 ± 0.3  -4.6 ± 0.3
BC1=NOCC(B)=C1CN>>BC(=C)/C(CN)=C(/B)N=O  29.8 ± 0.7  28.8 ± 0.7
NN(P)C1=COO1>>NN(P)C(=O)C=O  10.5 ± 2.1  -97.6 ± 0.5
C=C1N=CC1CF>>C=C=N/C=C\CF  39.4 ± 0.5  -0.2 ± 0.5
CCC1NS1>>CCC=S=N  43.6 ± 0.4  13.6 ± 0.4
CC1=C(F)CN1C>>C=C(F)/C(C)=N\C  39.8 ± 0.5  -17.6 ± 0.5
FCC1(Br)PC=C1F>>FC/C(Br)=C(/F)C=P  25.8 ± 0.6  4.9 ± 0.6
CC1=C(F)CN1C>>C=C(F)/C(C)=N/C  30.7 ± 0.5  -18.8 ± 0.5
CP(C)C1C=CC=CC1=O>>CP(C)/C=C\C=C/C=C=O  49.2 ± 0.7  28.8 ± 0.7
ClC1=NC(Br)=C=NC1>>C=C(Cl)/N=C(/Br)C#N  6.6 ± 2.1  -41.2 ± 0.6
C[C@]1(Cl)C[Si@H]2N[C@H]2O1>>CC1(Cl)C[SiH-][NH+]=CO1  36.3 ± 2.1  2.0 ± 0.6
C/N=C(\[SiH3])OC1CN1>>[CH2-]/[NH+]=C/O/C([SiH3])=N/C  43.8 ± 0.6  26.0 ± 0.6
O=C1C=CC=CC1OC(F)(F)F>>O=C=C/C=C\C=C\OC(F)(F)F  35.8 ± 0.8  19.9 ± 0.8
O=CC1C=CC=CC1=O>>O=C=C/C=C\C=C\C=O  35.9 ± 0.4  19.7 ± 0.4
O=C(S)[C@]12NS[C@H]1CCO2>>[O-]/C(S)=C1\N[S+]=CCCO1  49.3 ± 2.1  44.1 ± 2.1
CCC1=NCC1S>>C=N/C(=C\S)CC  45.1 ± 0.5  -0.2 ± 0.5
C=CC1C=CC=CC1=O>>C=C/C=C/C=C\C=C=O  33.5 ± 0.4  18.6 ± 0.4
NC(=O)C1C=CC=CC1=O>>NC(=O)/C=C/C=C\C=C=O  37.4 ± 0.7  24.1 ± 0.7